Easiest reactions found, calculated (electronic energies, gas phase; reactants and products apart; closed-shell steps only)

reactant: Br.CC(C)c1ccc[nH]1
product: CC(C)C1(Br)CC=CN1
barrier: 50 ± 3 kJ/mol
reaction energy: -5 ± 3 kJ/mol

reactant: Br.CC(C)c1ccc[nH]1
product: CC(C)[C@H]1C=C[C@H](Br)N1
barrier: 61 ± 3 kJ/mol
reaction energy: 7 ± 3 kJ/mol

reactant: Br.CC(C)c1ccc[nH]1
product: CC(C)[C@H]1NC=C[C@@H]1Br
barrier: 85 ± 3 kJ/mol
reaction energy: 12 ± 3 kJ/mol

* * *

reactant: N#CC/C(=C/C(=O)O)C(=O)[O-]
product: N#CCC(O)(C=C=O)C(=O)[O-]
barrier: 294 ± 3 kJ/mol
reaction energy: 124 ± 3 kJ/mol

* * *

reactant: CC/C=C/C(C)(O)OO
product: CC/C=C/C(C)=O.OO
barrier: 192 ± 2 kJ/mol
reaction energy: 44 ± 2 kJ/mol

reactant: CC/C=C/C(C)(O)OO
product: C=C(O)/C=C/CC.OO
barrier: 254 ± 2 kJ/mol
reaction energy: 88 ± 2 kJ/mol

reactant: CC/C=C/C(C)(O)OO
product: CC[C@H]1C[C@@](C)(O)OO1
barrier: 328 ± 2 kJ/mol
reaction energy: -66 ± 2 kJ/mol

reactant: CC/C=C/C(C)(O)OO
product: C.CC/C=C/C(=O)OO
barrier: 345 ± 2 kJ/mol
reaction energy: -22 ± 2 kJ/mol

* * *

reactant: O=C(Cc1ccccc1)SCF
product: O=CC(SCF)c1ccccc1
barrier: 292 ± 4 kJ/mol
reaction energy: 53 ± 4 kJ/mol

reactant: O=C(Cc1ccccc1)SCF
product: O=C(/C=C1/C=CC=CC1)SCF
barrier: 375 ± 4 kJ/mol
reaction energy: 106 ± 4 kJ/mol

reactant: O=C(Cc1ccccc1)SCF
product: FCSC1=C[C@H]2C=CC=C[C@@H]2O1
barrier: 389 ± 4 kJ/mol
reaction energy: 213 ± 4 kJ/mol

reactant: O=C(Cc1ccccc1)SCF
product: O=C1CC2=C[C@H](C=CC2)[C@@H](F)S1
barrier: 404 ± 4 kJ/mol
reaction energy: 166 ± 4 kJ/mol

* * *

reactant: CC(=O)SCc1ccccc1
product: C=C1C=CC=CC1OC(C)=S
barrier: 258 ± 3 kJ/mol
reaction energy: 182 ± 3 kJ/mol

reactant: CC(=O)SCc1ccccc1
product: CC(=O)SCC1=C=CC=CC1
barrier: 468 ± 3 kJ/mol
reaction energy: 316 ± 3 kJ/mol

* * *

reactant: CSC(=O)CP(C)C
product: C=C(O)SC.C=PC
barrier: 233 ± 2 kJ/mol
reaction energy: 221 ± 2 kJ/mol

reactant: CSC(=O)CP(C)C
product: CS/C(O)=C/P(C)C
barrier: 289 ± 3 kJ/mol
reaction energy: 87 ± 2 kJ/mol

reactant: CSC(=O)CP(C)C
product: CSCC(=O)P(C)C
barrier: 350 ± 2 kJ/mol
reaction energy: 50 ± 2 kJ/mol

reactant: CSC(=O)CP(C)C
product: C=S.CP(C)CC=O
barrier: 509 ± 2 kJ/mol
reaction energy: 171 ± 2 kJ/mol